Loss of isocyanic acid, calculated reaction energy and barrier (gas phase, no zero-point energy; products apart; closed-shell steps only; from a machine-learned potential)

(reaction energy, barrier; kcal/mol)
- OC(O)C1NO1 → N=C=O.OCO: -50.9 ± 0.4, 39.5 ± 2.1
- C/C=C(/CC)OC#N → CC=C=CC.N=C=O: 5.1 ± 0.6, 46.0 ± 0.6
- C/C=C(/CC)OC#N → CC#CCC.N=C=O: 3.0 ± 0.6, 67.3 ± 0.6
- N#COC1=N[C@@H]2N[C@H]12 → N#CC1=CN1.N=C=O: -5.6 ± 0.6, 74.8 ± 0.6
- C/C=C(\C(N)=O)C(S)S → C/C=C/C(S)S.N=C=O: 15.7 ± 0.6, 75.3 ± 0.6
- CNCCC(N)=O → CCNC.N=C=O: 17.4 ± 0.5, 88.0 ± 0.5
- CCC(=N)C(=N)O → CCC=N.N=C=O: 7.5 ± 0.5, 88.3 ± 0.5
- NC(=O)C(O)=S → N=C=O.OC=S: 20.8 ± 0.4, 92.4 ± 0.5